Computed barriers and reaction energies (electronic energies, gas phase; products apart; closed-shell steps only; machine-learned potential)

CCN[C@H](CC)[C@@H:1](/N=N/[CH3:3])[OH:2] → CCNC(CC)/[CH:1]=N\N=[CH2:3].[OH2:2] (loss of water): broken C1-O2, C3-H4; formed O2-H4; Ea = 374 ± 3 kJ/mol, ΔE +55 ± 3 kJ/mol

N=C1[C@@](C=S)(CN)N[NH:3][C@H:1]1[Cl:2] → N=C1C(C=S)(CN)N[N:3]=[CH:1]1.[ClH:2] (loss of hydrogen chloride): broken C1-Cl2, N3-H4; formed Cl2-H4; Ea = 103 ± 4 kJ/mol, ΔE +10 ± 3 kJ/mol

NC[C@:3]1(C=[S:4])NN[C@H](Cl)[C:2]1=[NH:1] → NC/[C:3](=C\[SH:4])NNC(Cl)[C:2]#[N:1] (rearrangement): broken N1-H5, C2-C3; formed S4-H5; Ea = 136 ± 3 kJ/mol, ΔE +14 ± 3 kJ/mol

N=C1[C@@H](Cl)NN[C@]1(C[NH2:3])[CH:1]=[S:2] → N=C1[C@@H](Cl)NN[C@@]12C[NH:3][C@@H:1]2[SH:2] (rearrangement): broken N3-H4; formed C1-N3, S2-H4; Ea = 255 ± 3 kJ/mol, ΔE +36 ± 3 kJ/mol

NC[C@]1([CH:3]=[S:4])NN[C@H:2](Cl)C1=[NH:1] → NCC12NN[C:2](Cl)=C1[NH:1][S:4][CH2:3]2 (rearrangement): broken C2-H5; formed N1-S4, C3-H5; Ea = 261 ± 3 kJ/mol, ΔE +30 ± 3 kJ/mol

C1CC([CH:3]2[CH2:1][O:2]2)C1 → C1CC([CH2:3][CH:1]=[O:2])C1 (rearrangement): broken C1-H4, O2-C3; formed C3-H4; Ea = 254 ± 8 kJ/mol, ΔE -89 ± 1 kJ/mol

C1CC([CH:1]2[O:2][CH2:3]2)C1 → C1CC([C:1](=[O:2])[CH3:3])C1 (rearrangement): broken C1-H4, O2-C3; formed C3-H4; Ea = 258 ± 8 kJ/mol, ΔE -118 ± 1 kJ/mol

C1C[CH:1]([CH:2]2C[O:3]2)C1 → C1C[C:1](=[CH:2]C[OH:3])C1 (rearrangement): broken C1-H4, C2-O3; formed O3-H4; Ea = 270 ± 1 kJ/mol, ΔE -39 ± 1 kJ/mol

C1OC1[CH:1]1[CH2:2][CH2:3][CH2:4]1 → C1OC1[CH:1]=[CH2:4].[CH2:2]=[CH2:3] (retro-[2+2] cycloaddition): broken C1-C2, C3-C4; Ea = 277 ± 8 kJ/mol, ΔE +96 ± 1 kJ/mol

C1C[CH2:5][CH:4]1[CH:3]1[CH2:1][O:2]1 → C1C[CH2:5][CH:3]=[CH:4]1.[CH2:1]=[O:2] (loss of formaldehyde): broken C1-C3, O2-C3, C4-C5; formed C3-C5; Ea = 292 ± 1 kJ/mol, ΔE -47 ± 1 kJ/mol

C[Si:5](C)(C)[C@H:2]1CC[C@H:1]1[N+:3](=O)[O-:4] → C1C[CH:2]=[CH:1]1.C[Si:5](C)(C)[O:4][N:3]=O (fragmentation): broken C1-N3, C2-Si5; formed O4-Si5; Ea = 221 ± 3 kJ/mol, ΔE +11 ± 3 kJ/mol